Computed barriers for different R in [R]C#C with acetaldehyde enolate (hydrogen transfer between molecules) (gas phase, no zero-point energy; relative to the pair in contact; products in contact; lowest routes found; from a machine-learned potential)

R = formyl: C#CC=O.C=C[O-] → C=CO.[C-]#CC=O

| R | barrier (kJ/mol) | reaction energy (kJ/mol) |
|---|---|---|
| dimethylphosphino | 16 ± 2 | 11 ± 2 |
| propynyl | 6 ± 1 | 1 ± 1 |
| trifluoromethyl | 9 ± 3 | -3 ± 3 |
| cyanomethyl | 31 ± 2 | 26 ± 2 |
| formyl | 2 ± 1 | -10 ± 1 |
| isopropenyl | 20 ± 1 | 17 ± 1 |
| hydroxymethyl | 45 ± 1 | 43 ± 1 |
| oxiranyl | 11 ± 1 | 9 ± 2 |